Computed barriers and reaction energies (gas phase, no zero-point energy; products apart, ions in contact; closed-shell steps only)

reactant: CB(N)[CH:2]([NH:1]C)[CH3:3]
product: CB(N)[CH:2]=[CH2:3].C[NH2:1]
bonds: broken N1–C2, C3–H4; formed N1–H4
reaction energy: 17.7 ± 0.5 kcal/mol
barrier: 69.6 ± 0.5 kcal/mol

reactant: CC([NH:1]C)[B:2](N)[CH3:3]
product: CC1[N:1](C)[B:2]1N.[CH4:3]
bonds: broken N1–H4, B2–C3; formed N1–B2, C3–H4
reaction energy: 24.8 ± 0.5 kcal/mol
barrier: 73.2 ± 0.5 kcal/mol

reactant: CNC(C)[B:1]([CH3:2])[NH2:3]
product: CNC(C)[B:1]=[NH:3].[CH4:2]
bonds: broken B1–C2, N3–H4; formed C2–H4
reaction energy: 33.5 ± 0.5 kcal/mol
barrier: 81.7 ± 0.5 kcal/mol

reactant: CN[CH:1](C)[B:2](N)[CH3:3]
product: CN[CH2:1]C.N[B:2]=[CH2:3]
bonds: broken C1–B2, C3–H4; formed C1–H4
reaction energy: 51.7 ± 0.5 kcal/mol
barrier: 87.5 ± 0.5 kcal/mol

reactant: NC1C(F)=CC[N:1]1[SH:2]
product: NC1C(F)=CC[NH+:1]1[S-:2]
bonds: broken S2–H3; formed N1–H3
reaction energy: 9.0 ± 0.6 kcal/mol
barrier: 41.7 ± 0.6 kcal/mol

reactant: FC1=CC[N:3](S)[CH:2]1[NH2:1]
product: F/C(=C/C[NH:3]S)[CH:2]=[NH:1]
bonds: broken N1–H4, C2–N3; formed N3–H4
reaction energy: 12.3 ± 0.6 kcal/mol
barrier: 60.1 ± 0.6 kcal/mol

reactant: N[CH:1]1N(S)CC=[C:2]1[F:3]
product: N[C:1]1([F:3])N(S)CC=[CH:2]1
bonds: broken C1–H4, C2–F3; formed C1–F3, C2–H4
reaction energy: -11.8 ± 0.6 kcal/mol
barrier: 68.2 ± 0.6 kcal/mol

reactant: F[C:2]1=[CH:3]CN(S)C1[NH2:1]
product: F[C@@:2]12[C@@H](N(S)C[CH2:3]1)[NH:1]2
bonds: broken N1–H4; formed N1–C2, C3–H4
reaction energy: 8.9 ± 0.6 kcal/mol
barrier: 78.9 ± 0.6 kcal/mol

reactant: OC1=N[NH:1][O:2]1
product: OC(N=[NH:1])=[O:2]
bonds: broken N1–O2
reaction energy: -48.0 ± 0.4 kcal/mol
barrier: 15.5 ± 0.4 kcal/mol

reactant: OC1=[N:1][NH:2]O1
product: OC1=[NH+:1][N-:2]O1
bonds: broken N2–H3; formed N1–H3
reaction energy: 25.4 ± 0.3 kcal/mol
barrier: 53.8 ± 0.4 kcal/mol

reactant: N1OC([OH:1])=[N:2]1
product: N1OC(=[O:1])[NH:2]1
bonds: broken O1–H3; formed N2–H3
reaction energy: -17.4 ± 0.3 kcal/mol
barrier: 57.2 ± 0.4 kcal/mol

reactant: O[C:1]1=[N:2][NH:3][O:4]1
product: O[C:1]#[N:2].[NH:3]=[O:4]
bonds: broken C1–O4, N2–N3
reaction energy: 11.4 ± 0.3 kcal/mol
barrier: 70.3 ± 0.4 kcal/mol

reactant: CC1N[CH2:1][S:2]P1
product: CC([NH+]=[CH2:1])P[S-:2]
bonds: broken C1–S2
reaction energy: 30.2 ± 0.4 kcal/mol
barrier: 39.2 ± 0.4 kcal/mol

reactant: CC1P[S:3][CH2:2][NH:1]1
product: CC(P[SH:3])[N:1]=[CH2:2]
bonds: broken N1–H4, C2–S3; formed S3–H4
reaction energy: 15.4 ± 0.4 kcal/mol
barrier: 39.4 ± 0.4 kcal/mol

reactant: CC1[NH:1]CS[PH:2]1
product: CC1[NH2+:1]CS[P-:2]1
bonds: broken P2–H3; formed N1–H3
reaction energy: 37.8 ± 0.5 kcal/mol
barrier: 49.3 ± 0.4 kcal/mol

reactant: CC1N[CH2:1][S:2][PH:3]1
product: CC(N[CH3:1])[P:3]=[S:2]
bonds: broken C1–S2, P3–H4; formed C1–H4
reaction energy: 12.7 ± 0.4 kcal/mol
barrier: 52.3 ± 0.5 kcal/mol

reactant: C[CH:1]1[NH:2]CS[PH:3]1
product: C/[CH:1]=[N:2]\CS[PH2:3]
bonds: broken C1–P3, N2–H4; formed P3–H4
reaction energy: 21.8 ± 0.4 kcal/mol
barrier: 56.5 ± 0.4 kcal/mol

reactant: C[CH:1]1[NH:2]CS[PH:3]1
product: C/[CH:1]=[N:2]/CS[PH2:3]
bonds: broken C1–P3, N2–H4; formed P3–H4
reaction energy: 18.1 ± 0.4 kcal/mol
barrier: 57.0 ± 0.4 kcal/mol

reactant: O=N[N:1](C(=O)[SiH2]F)[O:2]NCl
product: Cl[NH+]=[O:2].O=N/[N:1]=C(\[O-])[SiH2]F
bonds: broken N1–O2
reaction energy: 5.8 ± 2.1 kcal/mol
barrier: 17.7 ± 0.7 kcal/mol

reactant: O=N[N:1](C(=O)[SiH2]F)[O:2]NCl
product: Cl[NH+]=[O:2].O=N/[N:1]=C(/[O-])[SiH2]F
bonds: broken N1–O2
reaction energy: 5.0 ± 2.1 kcal/mol
barrier: 20.1 ± 0.7 kcal/mol

reactant: O=C([N:2](ONCl)[N:1]=O)[SiH2:3]F
product: O=C1[N:2](ONCl)[SiH:3]1F.O=[NH:1]
bonds: broken N1–N2, Si3–H4; formed N1–H4, N2–Si3
reaction energy: 24.0 ± 0.7 kcal/mol
barrier: 58.4 ± 0.7 kcal/mol

reactant: C[C@H:1]1[C:2](=O)[C@H:3]2N[C@@H:4]12
product: C/[CH:1]=[CH:4]\N[CH:3]=[C:2]=O
bonds: broken C1–C2, C3–C4
reaction energy: 0.5 ± 0.5 kcal/mol
barrier: 34.7 ± 0.5 kcal/mol

reactant: C[C@H]1C(=O)[C@H:1]2[NH:2][C@@H:3]12
product: CC1C(=O)[CH:1]=[N:2][CH2:3]1
bonds: broken C1–C3, N2–H4; formed C3–H4
reaction energy: -34.4 ± 0.5 kcal/mol
barrier: 74.7 ± 0.6 kcal/mol

reactant: C[C@H:1]1[C:2](=O)[C@H:3]2[NH:4][C@@H:5]12
product: C/[C:1]([CH:2]=O)=[CH:5]/[CH:3]=[NH:4]
bonds: broken C1–H6, C2–C3, N4–C5; formed C2–H6
reaction energy: -20.3 ± 0.5 kcal/mol
barrier: 80.6 ± 0.5 kcal/mol

reactant: O=[C:3]1[C@H]2N[C@H]2[C@H:2]1[CH3:1]
product: O=[CH:3][C@H]1N[C@H]1[CH:2]=[CH2:1]
bonds: broken C1–H4, C2–C3; formed C3–H4
reaction energy: 1.0 ± 0.5 kcal/mol
barrier: 85.3 ± 0.5 kcal/mol